Computed barriers and reaction energies (gas phase, no zero-point energy; products apart)

reactant: CC1=CC[C@@H](N)[C@H:1]1[S:2][F:3]
product: CC1=CCC(N)[C:1]1=[S:2].[FH:3]
bonds: broken C1–H4, S2–F3; formed F3–H4
reaction energy: -44 ± 3 kJ/mol
barrier: 216 ± 3 kJ/mol

reactant: CC1=CC[C@@H:1]([NH2:2])[C@H:3]1[S:4]F
product: C/C(=C/C[CH:1]=[NH:2])[CH-:3][SH+:4]F
bonds: broken C1–C3, N2–H5; formed S4–H5
reaction energy: +162 ± 3 kJ/mol
barrier: 281 ± 3 kJ/mol

reactant: CC1=C[CH2:1][C@@H:2]([NH2:3])[C@H]1SF
product: C/C(=C/[CH3:1])C(SF)[CH:2]=[NH:3]
bonds: broken C1–C2, N3–H4; formed C1–H4
reaction energy: +72 ± 3 kJ/mol
barrier: 416 ± 3 kJ/mol

reactant: C=CC(C=C(O)[OH:2])=[CH2:1]
product: C=C/C(=C/C(O)=[O:2])[CH3:1]
bonds: broken O2–H3; formed C1–H3
reaction energy: -104 ± 1 kJ/mol
barrier: 72 ± 1 kJ/mol

reactant: OC(=CC([CH:2]=[CH2:1])=[CH2:3])[OH:4]
product: OC(/C=C1\[CH:2]([CH3:1])[CH2:3]1)=[O:4]
bonds: broken O4–H5; formed C1–H5, C2–C3
reaction energy: -23 ± 1 kJ/mol
barrier: 150 ± 1 kJ/mol

reactant: C=CC(C=C(O)[OH:2])=[CH2:1]
product: C=C/C(=C\C(O)=[O:2])[CH3:1]
bonds: broken O2–H3; formed C1–H3
reaction energy: -103 ± 1 kJ/mol
barrier: 196 ± 1 kJ/mol

reactant: C=CC(=C)[CH:1]=C(O)[OH:2]
product: C=CC(=C)[CH2:1]C(O)=[O:2]
bonds: broken O2–H3; formed C1–H3
reaction energy: -89 ± 1 kJ/mol
barrier: 220 ± 1 kJ/mol

reactant: C=C(S)[C:1](Cl)([CH3:2])[Br:3]
product: C=C(S)[C:1](Cl)=[CH2:2].[BrH:3]
bonds: broken C1–Br3, C2–H4; formed Br3–H4
reaction energy: +70 ± 2 kJ/mol
barrier: 197 ± 9 kJ/mol

reactant: C=C(S)[C:1](Br)([CH3:2])[Cl:3]
product: C=C(S)[C:1](Br)=[CH2:2].[ClH:3]
bonds: broken C1–Cl3, C2–H4; formed Cl3–H4
reaction energy: +70 ± 2 kJ/mol
barrier: 206 ± 2 kJ/mol

reactant: CC(Cl)(Br)C(=[CH2:1])[SH:2]
product: CC(Cl)(Br)C([CH3:1])=[S:2]
bonds: broken S2–H3; formed C1–H3
reaction energy: -18 ± 2 kJ/mol
barrier: 238 ± 2 kJ/mol

reactant: C[C:2](Br)(C(S)=[CH2:1])[Cl:3]
product: C/[C:2](Br)=C(/S)[CH2:1][Cl:3]
bonds: broken C2–Cl3; formed C1–Cl3
reaction energy: -12 ± 2 kJ/mol
barrier: 282 ± 2 kJ/mol

reactant: C=[C:1]([SH:2])[C:3](C)(Br)[Cl:4]
product: C=[C:1]([C:3](C)(Br)[SH:2])[Cl:4]
bonds: broken C1–S2, C3–Cl4; formed C1–Cl4, S2–C3
reaction energy: +1 ± 2 kJ/mol
barrier: 283 ± 2 kJ/mol

reactant: BrC(/C=[CH:2]/Br)=[CH2:1]
product: BrC1=C[CH:2](Br)[CH2:1]1
bonds: formed C1–C2
reaction energy: +28 ± 2 kJ/mol
barrier: 163 ± 2 kJ/mol

reactant: Br/C=C/[C:2](=[CH2:1])[Br:3]
product: Br/C=C/[C:2]#[CH:1].[BrH:3]
bonds: broken C1–H4, C2–Br3; formed Br3–H4
reaction energy: +140 ± 2 kJ/mol
barrier: 294 ± 2 kJ/mol

reactant: C=[C:1]([Br:2])/[CH:3]=[CH:4]/Br
product: C=[C:1]1[C@H:3]([Br:2])[C@H:4]1Br
bonds: broken C1–Br2; formed C1–C4, Br2–C3
reaction energy: +93 ± 2 kJ/mol
barrier: 294 ± 9 kJ/mol

reactant: C=C(Br)/[CH:1]=[CH:2]/[Br:3]
product: C=C(Br)[C:1]#[CH:2].[BrH:3]
bonds: broken C1–H4, C2–Br3; formed Br3–H4
reaction energy: +145 ± 2 kJ/mol
barrier: 322 ± 2 kJ/mol